Isomers, calculated energies in kcal/mol (electronic energies, gas phase; best shapes found; ±0.6 kcal/mol)

C/C(O)=C(\C)C(=O)C=N  0.0
CC(=O)C1(C)NCC1=O  7.3
C=C(NCC=O)C(C)=O  7.8
C/C(O)=C(\C)NC=C=O  26.7
CC(=O)[C@@]1(C)N2C[C@]21O  41.7

C=C1BCC(O)C1  0.0
B/C=C(\C)CC=O  12.0
BCC(=C)CC=O  16.8
BC(C=O)C(=C)C  17.6
B[C@@H]1C(=C)C[C@@H]1O  28.1

C=C1CCCN(C)C1S  0.0
C/N=C/CC/C(C)=C\S  4.2
C/N=C\CC/C(C)=C/S  9.3
C=C1CCC[NH+](C)C1[S-]  13.2

[O-]/[NH+]=C1\NCN\C1=N\F  0.0
O/N=C1/NCN/C1=N/F  1.4
F/N=C1/NCNC12NO2  13.2
FNC1=NCNC12NO2  16.6
C=NC1(/C(N)=N\F)NO1  19.9